Isomers by computed energy, eV (electronic energies, gas phase; best shapes found)

isomer,energy
C=C1[C@@H](C)C[C@H](C)O[C@@H]1C,0.00
CC1=CCO[C@@H](C)C[C@@H]1C,0.25 ± 0.02
C[C@H]1C[C@H](C)[C@@]2(C)C[C@H]2O1,0.49 ± 0.02

---

isomer,energy
C=C=C1BOC1C,0.00
CC(=O)C1=C(C)B1,0.36 ± 0.02
C=C=[BH-]C1=[O+]C1C,2.49 ± 0.02
CC1O/C1=C1/BC1,2.60 ± 0.02
C=C1B[C@]12O[C@H]2C,2.93 ± 0.02

---

isomer,energy
CC1CCC(=O)C1,0.00
C/C=C/CC(C)=O,0.70 ± 0.01
C=C(O)C/C=C/C,1.18 ± 0.01
C=C[C@H]1C[C@@]1(C)O,1.64 ± 0.01
C=C[C@H]1C[C@]1(C)O,1.66 ± 0.01

---

isomer,energy
CNB1CCN(C=S)O1,0.00
C=NBCCN(O)C=S,2.26 ± 0.03
CN1BCCN(C=S)O1,3.11 ± 0.03
C=CBN(C)O/N=C\S,3.79 ± 0.03

---

isomer,energy
C=C=CC(C)(C)C(=O)F,0.00
C=C1C(=O)C(C)(C)C1F,0.17 ± 0.03
C=C(F)C1C(=O)C1(C)C,0.95 ± 0.03
C#C[C@H]1C(C)(C)[C@@]1(O)F,1.32 ± 0.03
C#CCOC(F)=C(C)C,1.54 ± 0.03
C=C=C1C(C)(C)C1(O)F,1.72 ± 0.03

---

isomer,energy
C=C(C=O)C(O)(Cl)CNC,0.00
CNCC(=O)[C@H]1CO[C@H]1Cl,0.55 ± 0.03
CNC/C(O)=C1/COC1Cl,0.86 ± 0.03